Calculated reaction energies (gas phase, electronic energies; reactants and products apart; closed-shell steps only)

product, reaction energy (eV)

Reactions of COC(F)(CO)NC=S
CO[C@@]1(F)CO[C@@H](S)N1	0.26 ± 0.03
COC(F)(CO)/N=C/S	0.33 ± 0.03
CO/C(CO)=N/C=S.F	0.63 ± 0.03
CO/C(CO)=N\C=S.F	0.94 ± 0.03
CSC=N.O=C(F)CO	0.13 ± 0.03
COC1(F)COSCN1	0.59 ± 0.03
Reactions of C=CC(N)=S
C=CC(=N)S	0.47 ± 0.02
NC1=CCS1	0.68 ± 0.02
C=C=C(N)S	1.36 ± 0.02
CC1SC1=N	0.64 ± 0.02
C=C.N=C=S	0.83 ± 0.02
N=C1CCS1	0.23 ± 0.02
Reactions of C/C=N\CC(CC)CN
CC[C@H]1CN[C@@H](C)NC1	-0.60 ± 0.03
CC[C@H]1CN[C@H](C)NC1	-0.66 ± 0.03
C[C@@H]1CC[C@@H](CN)CN1	-0.78 ± 0.03
Reactions of C=C=C1CCS[C@@H]([C@@H](C)O)C1
C.C=C=C1CCSC(C=O)C1	0.58 ± 0.03
C=C=C1CCSCC1.CC=O	0.65 ± 0.03
Reactions of NC1=C(F)C2=CCC2O1
C=Cc1coc(N)c1F	-1.59 ± 0.03
N[C@@H]1O[C@H]2C=CC2=C1F	0.36 ± 0.03
N=C1OC2CCC2=C1F	-0.86 ± 0.03
Reactions of NC1N=C(C#CF)N1
N=C(C#CF)/N=C/N	-0.87 ± 0.02
N#CC#CF.N=CN	-0.37 ± 0.02
Reactions of CC/C(C)=C/NN
C=C(C=N)CC.N	-0.56 ± 0.02
CCC(C)/C=N/N	-0.40 ± 0.02
CCC(C)/C=[NH+]/[NH-]	0.60 ± 0.02
CCC(C)=C=N.N	-0.17 ± 0.02
Reactions of B[C@@H]1[C@H]2C[C@@H]12.C/C=C(\C)N=N
C[C@@H](B[C@@H]1[C@H]2C[C@@H]12)[C@@H](C)N=N	-1.03 ± 0.03
B[C@@H]1[C@@H]2[C@H]1[C@@H]2[C@@H](C)/C(C)=N\N	-1.14 ± 0.03